Ring opening: 12 computed examples (gas phase, electronic energies; machine-learned potential)

(barrier; kcal/mol)
- NC1OC=C1F → N/C=C(\F)C=O: 10.1 ± 0.5
- CS[C@]12O[C@@]1(F)N[C@H]2O → CS[C@]1([O-])C(F)=[NH+][C@H]1O: 11.4 ± 0.6
- CN(NCO)[C@H]1C[C@H](Cl)O1 → C/[N+](=C\CC([O-])Cl)NCO: 14.7 ± 0.7
- NC#CC1=C(CO)CO1 → C=C(CO)C(=O)C#CN: 26.9 ± 0.6
- C[BH-](C#N)[S+]1C=C(CO)C1 → C=C(/C=[S+]/[BH-](C)C#N)CO: 28.9 ± 0.7
- CC1CC([SiH3])=N1 → C=C([SiH3])/N=C/C: 32.1 ± 0.4
- CCCC1=C(C)[C@H](C)[C@H]1F → C/C=C(C)/C(=C/F)CCC: 32.6 ± 0.7
- C[C@H](F)C1=C[C@@]2(CC=C2Br)C1 → C=C/C(Br)=C1\C=C(C(C)F)C1: 33.8 ± 0.8
- CCC1=NC(C)(CC)C1 → C=C(CC)/N=C(/C)CC: 37.9 ± 0.6
- CSC1(C)SC=CS1 → C/[S+]=C(\C)S/C=C\[S-]: 40.4 ± 0.6
- COCC1(C=O)C=N1 → C#[N+]/C(=C/[O-])COC: 46.8 ± 2.1
- CC1C(CN)=CN1C → C/C=C(\C=N/C)CN: 46.9 ± 0.6